Calculated relative energies of isomers, eV (gas phase, no zero-point energy; best shapes found)

CO[C@@H]1C(=O)[C@H]2S[C@@H]1[C@H]2C < C/C=C\C(OC)C(=O)C=S < C=[O+]C(/C=C\C)/C(O)=C/[S-]
0.00, 0.68 ± 0.03, 2.68 ± 0.09